Loss of formaldehyde: 6 computed examples (gas phase, electronic energies; reactants and products apart; closed-shell steps only; ±0.7 kcal/mol)

barrier, reaction energy in kcal/mol
COC(=O)COB(O)O>>C=O.O[C]COB(O)O  110.3  87.2
CN=C=CCC(C)(C)CO>>C=O.CN=C=CCC(C)C  92.9  20.5
CCONC(=O)CCO>>C=C(O)NOCC.C=O  46.7  42.6
OCO/C=N/CC(F)CF>>C=O.O/C=N/CC(F)CF  55.5  16.8
O=[N+]([O-])/C=C/C1CO1.[CH2-][S+](C)C>>C=O.CSC.O=N/C=C/C1CO1  29.1  -39.2
C=C(NCC)NCO>>C=C(N)NCC.C=O  44.0  17.5